Calculated reaction energies (gas phase, electronic energies; relative to separate molecules; ±0.8 kcal/mol)

Reactant: CBC.c1c[nH]c(C2CO2)c1
Product: CB(C)[C@@]1([C@H]2CO2)C=CCN1
Reaction energy: -2 kcal/mol

Reactant: CBC.c1c[nH]c(C2CO2)c1
Product: CB(C)[C@@]1([C@@H]2CO2)C=CCN1
Reaction energy: -2 kcal/mol

Reactant: CBC.c1c[nH]c(C2CO2)c1
Product: CBC[C@@]1([C@H]2CO2)C=CCN1
Reaction energy: +8 kcal/mol

Reactant: CBC.c1c[nH]c(C2CO2)c1
Product: CBC[C@@]1([C@H]2CO2)CC=CN1
Reaction energy: -1 kcal/mol